Substituent effects on [R]C(C=C)OC(C)=N ([1,3] hydrogen shift), computed (gas phase, no zero-point energy; closed-shell steps only; lowest routes found; from a machine-learned potential, ±0.7 kcal/mol)

R = dihydroxyboryl: C=CC(OC(C)=N)B(O)O → C=CC(OC(=C)N)B(O)O

| R | barrier (kcal/mol) | reaction energy (kcal/mol) |
|---|---|---|
| methylsulfinyl | 55.0 | 10.0 |
| oxiranyl | 72.5 | 15.1 |
| hydroxy | 72.8 | 15.6 |
| cyanomethyl | 72.9 | 13.5 |
| mercapto | 74.0 | 14.9 |
| dihydroxyboryl | 74.9 | 12.0 |